Calculated relative energies of isomers, kcal/mol (gas phase, no zero-point energy; best shapes found; ±0.6 kcal/mol)

isomer,energy
COCN(S)C(C)Cl,0
CON(CS)C(C)Cl,20
CO[NH+](C[S-])C(C)Cl,51

isomer,energy
CCC1CC=CN=C1CF,0
C=C/C=N\C(=C\CC)CF,20
C=CC/N=C(\CF)C1CC1,32
C=C=C/N=C(/CF)CCC,33

isomer,energy
CCC(C)C(F)=S,0
CC(C)C1(F)CS1,5
C=CC(C)(F)SC,8
CC/C=C(\F)SC,10
C=CCC(F)SC,12
C/C=C(\CF)SC,12
CS[C@@]1(F)C[C@@H]1C,18

isomer,energy
CC1CCSC(=O)P1,0
CC1CCSC(O)=P1,9
CC(CCS)P=C=O,14
C=CC(C)PC(O)=S,20
CC(CC=S)PC=O,28

isomer,energy
CC(=S)C(C)(C)CBr,0
CC(C)(CBr)C1CS1,0
C=C(S)CC(C)CBr,3
C=C(S)C(C)(C)CBr,4
CC1(C)CC1(S)CBr,9

isomer,energy
CC1CCC(F)=C1O,0
CCCCC(F)=C=O,25
C=C(F)[C@@]1(O)C[C@@H]1C,25
C[C@@H]1[C@@H]2C[C@H](F)[C@]12O,30